Calculated reactions, lowest barriers found (electronic energies, gas phase; reactants and products apart; machine-learned potential)

C=CC(C)(C)SCCl
- CC=C(C)C.S=CCl: activation energy 38 ± 1 kcal/mol, ΔE +20 ± 1 kcal/mol
- C=S.CC(C)=CCCl: activation energy 51 ± 1 kcal/mol, ΔE +24 ± 1 kcal/mol
- C=CC(=C)C.SCCl: activation energy 61 ± 2 kcal/mol, ΔE +21 ± 1 kcal/mol
- C=C=C(C)C.SCCl: activation energy 65 ± 2 kcal/mol, ΔE +35 ± 1 kcal/mol
- CC1(C)CC1SCCl: activation energy 66 ± 2 kcal/mol, ΔE +5 ± 1 kcal/mol

---

C/C(C=O)=C1\CC1PO
- CC1=COP(O)[C@@H]2C[C@@H]12: activation energy 41 ± 1 kcal/mol, ΔE -11 ± 1 kcal/mol
- C/C(=C/O)C1=C(PO)C1: activation energy 42 ± 1 kcal/mol, ΔE +15 ± 1 kcal/mol  ([1,5] hydrogen shift)
- C/C(=C/OPO)C1=CC1: activation energy 48 ± 1 kcal/mol, ΔE +14 ± 1 kcal/mol  ([1,5] shift of a group)

---

CCCC/C(CO)=N/C(=O)O
- CCCCC(=N)CO.O=C=O: activation energy 41 ± 1 kcal/mol, ΔE -7 ± 1 kcal/mol  (loss of carbon dioxide)
- CCCC[C@@H]1N=C(O)O[C@@H]1O: activation energy 57 ± 1 kcal/mol, ΔE +1 ± 1 kcal/mol
- CCCCC(=N)COC(=O)O: activation energy 84 ± 1 kcal/mol, ΔE -3 ± 1 kcal/mol
- C=O.CCCC/C=N/C(=O)O: activation energy 102 ± 1 kcal/mol, ΔE +23 ± 1 kcal/mol  (loss of formaldehyde)

---

C[C@@H]1CSN[C@@H](Br)[C@H]1C=O
- Br.C[C@@H]1CSN=C[C@H]1C=O: activation energy 21 ± 1 kcal/mol, ΔE +14 ± 1 kcal/mol  (loss of hydrogen bromide)
- CC(/C=C\O)CS/N=C/Br: activation energy 50 ± 1 kcal/mol, ΔE +22 ± 1 kcal/mol
- C=CCSNC(Br)/C=C/O: activation energy 63 ± 1 kcal/mol, ΔE +25 ± 1 kcal/mol
- C[C@@H]1CSN[C@@H](Br)/C1=C\O: activation energy 70 ± 1 kcal/mol, ΔE +8 ± 1 kcal/mol  ([1,3] hydrogen shift)
- C[C@H](C=S)[C@H](C=O)[C@@H](N)Br: activation energy 71 ± 1 kcal/mol, ΔE +10 ± 1 kcal/mol

---

N[C@@]1(O)NCC[C@@]1(O)[SiH3]
- N.O=C1NCCC1(O)[SiH3]: activation energy 45 ± 1 kcal/mol, ΔE -3 ± 1 kcal/mol  (loss of ammonia)
- N=C(O)C(O)([SiH3])CCN: activation energy 47 ± 1 kcal/mol, ΔE +8 ± 1 kcal/mol
- NCCC(O)([SiH3])C(N)=O: activation energy 53 ± 1 kcal/mol, ΔE -7 ± 1 kcal/mol

---

CC1=NNC1.CC1CB1O
- CC1=N[NH+]([B-]2(O)CC2C)C1: activation energy 8 ± 1 kcal/mol, ΔE -25 ± 1 kcal/mol  (addition)
- C=CC.CC1=NNCB1O: activation energy 28 ± 1 kcal/mol, ΔE -49 ± 1 kcal/mol

---

CN1C2CC(=S)N1CCC2=S
- C=NC1CC(S)=NCCC1=S: activation energy 50 ± 1 kcal/mol, ΔE -9 ± 1 kcal/mol
- C[NH+]1C2C=C([S-])N1CCC2=S: activation energy 52 ± 1 kcal/mol, ΔE +29 ± 1 kcal/mol  (hydrogen shift)
- CN1C2CC(=S)N1CC=C2S: activation energy 62 ± 1 kcal/mol, ΔE +2 ± 1 kcal/mol  ([1,3] hydrogen shift)
- CN1C2=C(S)CCN1C(=S)C2: activation energy 65 ± 1 kcal/mol, ΔE +28 ± 1 kcal/mol  ([1,3] hydrogen shift)
- C[NH+]1C2CC(=S)N1[CH-]CC2=S: activation energy 69 ± 1 kcal/mol, ΔE +68 ± 1 kcal/mol  (hydrogen shift)
- C=NC1CC(=S)NCCC1=S: activation energy 78 ± 1 kcal/mol, ΔE -18 ± 1 kcal/mol

---

C=C=C/C(C)=C(/OC)OCC
- C=C=CC(C)(CC)C(=O)OC: activation energy 46 ± 2 kcal/mol, ΔE -32 ± 1 kcal/mol  ([1,3] shift of a group)
- C=C(/C=C(/C)C(=O)OC)CC: activation energy 46 ± 2 kcal/mol, ΔE -45 ± 1 kcal/mol  ([1,5] shift of a group)
- C=C=CC(C)(C)C(=O)OCC: activation energy 48 ± 2 kcal/mol, ΔE -35 ± 1 kcal/mol  ([1,3] shift of a group)
- C=C1C=C([C]OCC)C1.CO: activation energy 114 ± 1 kcal/mol, ΔE +60 ± 1 kcal/mol  (loss of methanol)